Easiest reactions found, calculated (gas phase, no zero-point energy; products apart; closed-shell steps only)

reactant: OCOC1C=NC1
product: C=N/C=C/OCO
reaction energy: -6.5 ± 0.5 kcal/mol
barrier: 30.9 ± 0.5 kcal/mol

reactant: OCOC1C=NC1
product: C=O.OC1C=NC1
reaction energy: 17.3 ± 0.5 kcal/mol
barrier: 49.5 ± 0.5 kcal/mol

reactant: OCOC1C=NC1
product: C1=CNC1.O=CO
reaction energy: -2.2 ± 0.5 kcal/mol
barrier: 54.0 ± 0.5 kcal/mol

reactant: OCOC1C=NC1
product: C1O[C@H]2CN[C@H]2O1
reaction energy: -11.7 ± 0.5 kcal/mol
barrier: 54.8 ± 0.5 kcal/mol

reactant: OCOC1C=NC1
product: C#N.C=COCO
reaction energy: -3.0 ± 0.5 kcal/mol
barrier: 55.2 ± 2.1 kcal/mol

reactant: OCOC1C=NC1
product: [C-]#[N+]CCOCO
reaction energy: -8.7 ± 0.5 kcal/mol
barrier: 72.7 ± 0.6 kcal/mol

reactant: OCOC1C=NC1
product: C1=CN=C1.OCO
reaction energy: 49.9 ± 0.5 kcal/mol
barrier: 92.0 ± 0.5 kcal/mol

reactant: C#CC(=C=C)SNC
product: C#CC#CC.C=[NH+][S-]
reaction energy: 20.8 ± 0.6 kcal/mol
barrier: 77.6 ± 2.1 kcal/mol

reactant: CO[C@@H]1CC2=NO[C@H]21
product: COC(C=O)CC#N
reaction energy: -90.4 ± 0.6 kcal/mol
barrier: 21.8 ± 2.1 kcal/mol

reactant: CO[C@@H]1CC2=NO[C@H]21
product: COC1C=C(N=O)C1
reaction energy: -17.0 ± 2.1 kcal/mol
barrier: 29.4 ± 0.6 kcal/mol

reactant: CNC(=C=O)SN(C)N
product: CN=N.CNC(=S)C=O
reaction energy: -16.8 ± 0.6 kcal/mol
barrier: 26.5 ± 0.7 kcal/mol

reactant: C/C=C/NCCPN
product: CC1CNCCP1N
reaction energy: -20.1 ± 0.6 kcal/mol
barrier: 44.3 ± 0.6 kcal/mol

reactant: C/C=C/NCCPN
product: C=CPN.CCC=N
reaction energy: 17.8 ± 0.6 kcal/mol
barrier: 59.3 ± 0.6 kcal/mol

reactant: C/C=C/NCCPN
product: CC/C=N/CCPN
reaction energy: -2.6 ± 0.6 kcal/mol
barrier: 67.4 ± 0.6 kcal/mol

reactant: C/C=C/NCCPN
product: CC1CNCCPN1
reaction energy: -6.9 ± 0.6 kcal/mol
barrier: 74.2 ± 0.6 kcal/mol

reactant: C/C=C/NCCPN
product: C=N/C=C/C.CPN
reaction energy: 19.9 ± 0.6 kcal/mol
barrier: 102.8 ± 0.6 kcal/mol

reactant: CC(CON)/C(O)=C\O
product: CC(CON)C(=O)CO
reaction energy: -13.0 ± 0.6 kcal/mol
barrier: 59.5 ± 0.6 kcal/mol

reactant: CC(CON)/C(O)=C\O
product: C[C@@H]1CON[C@]1(O)CO
reaction energy: -16.3 ± 0.6 kcal/mol
barrier: 64.6 ± 0.7 kcal/mol

reactant: CC(CON)/C(O)=C\O
product: C.NOC/C=C(\O)C=O
reaction energy: 7.7 ± 0.6 kcal/mol
barrier: 71.8 ± 0.6 kcal/mol

reactant: CC(CON)/C(O)=C\O
product: C.NOC/C=C(/O)C=O
reaction energy: 7.1 ± 0.6 kcal/mol
barrier: 72.6 ± 0.6 kcal/mol

reactant: CC(CON)/C(O)=C\O
product: CC(C#CO)CON.O
reaction energy: 36.0 ± 0.6 kcal/mol
barrier: 82.7 ± 0.7 kcal/mol